Easiest reactions found, calculated (electronic energies, gas phase; reactants and products apart; closed-shell steps only)

reaction, barrier, reaction energy (kJ/mol)
C#CC(=O)F.CN(O)SC=N -> C#CC(=O)/N=C/SN(C)O.F | 91 ± 3 | -5 ± 3
C[C@H](F)[C@H](C)O[SiH3] -> C=CC(C)O[SiH3].F | 249 ± 2 | +73 ± 2
C[C@H](F)[C@H](C)O[SiH3] -> C/C=C(\C)O[SiH3].F | 273 ± 2 | +52 ± 2
C[C@H](F)[C@H](C)O[SiH3] -> CCC(C)O[SiH2]F | 286 ± 2 | -228 ± 2
C[C@H](F)[C@H](C)O[SiH3] -> C=CC(C)F.O[SiH3] | 289 ± 2 | +75 ± 2
C[C@H](F)[C@H](C)O[SiH3] -> C/C=C(\C)F.O[SiH3] | 308 ± 2 | +63 ± 2
C[C@H](F)[C@H](C)O[SiH3] -> C[C@@H]1O[SiH2]C[C@@H]1F.[H][H] | 316 ± 2 | +55 ± 2
C[C@H](F)[C@H](C)O[SiH3] -> CCC(C)(F)O[SiH3] | 337 ± 2 | -37 ± 2
C[C@H](F)[C@H](C)O[SiH3] -> C[C@@H]1C[C@@H]1O[SiH3].F | 352 ± 2 | +107 ± 2
C#CC(S)(CC)CN -> C=C=C(S)CC.C=N | 203 ± 2 | +86 ± 2
C#CC(S)(CC)CN -> C=C.C=C=C(S)CN | 243 ± 2 | +100 ± 2
C#CC(S)(CC)CN -> C=C1SC1(CC)CN | 246 ± 2 | -55 ± 2
C#CC(S)(CC)CN -> CCC(=C=CS)CN | 257 ± 9 | -11 ± 2
C#CC(S)(CC)CN -> C#CC(=S)CC.CN | 286 ± 2 | +87 ± 2
C#CC(S)(CC)CN -> NCC12CCC[C-]1[SH+]2 | 300 ± 2 | +94 ± 2
C#CC(S)(CC)CN -> CCC12CNC[C-]1[SH+]2 | 310 ± 9 | +116 ± 2
C#CC(S)(CC)CN -> C#CC(=S)CN.CC | 329 ± 2 | +81 ± 2
C#CC(S)(CC)CN -> C#C.CCC(=S)CN | 345 ± 2 | +86 ± 2
C1=CCC=C1.CS(=O)C1=CCC1 -> CS(=O)C12CCC1C1C=CC2C1 | 73 ± 4 | -147 ± 4
C1=CCC=C1.CS(=O)C1=CCC1 -> CS(=O)C1=CCCC2C=CC1C2 | 299 ± 9 | -199 ± 4
Clc1ccccn1 -> Cl/C=C1/C=CC=N1 | 377 ± 2 | +118 ± 2
Clc1ccccn1 -> Clc1ccc[c-][nH+]1 | 378 ± 2 | +192 ± 2
Clc1ccccn1 -> ClC1=NC=C=CC1 | 481 ± 2 | +316 ± 2
N#CSN1CS1.N=C(Cl)CCl -> N=C(/N=C(\Cl)CCl)SN1CS1 | 242 ± 4 | -51 ± 3
C#Cc1ncccc1-c1ccccc1 -> C1=CC2=C3C=CC=N[C@]34C=C4[C@@H]2C=C1 | 358 ± 10 | +312 ± 4
N#CCC1=CCC1.P -> N#CCC1(P)CCC1 | 190 ± 2 | -117 ± 2
N#CCC1=CCC1.P -> N#CC[C@H]1CC[C@@H]1P | 192 ± 2 | -118 ± 2
N#CCC1=CCC1.P -> N=C(P)CC1=CCC1 | 227 ± 2 | -23 ± 2
CCC(O)([SiH3])C=S -> CCC(=O)C([SiH3])S | 52 ± 2 | -58 ± 2
CCC(O)([SiH3])C=S -> CC/C(O)=C\S[SiH3] | 94 ± 2 | -74 ± 2
CCC(O)([SiH3])C=S -> C=C.O/C([SiH3])=C\S | 183 ± 2 | +112 ± 2
CCC(O)([SiH3])C=S -> CCC1(O)CS[SiH2]1 | 205 ± 2 | -91 ± 2
CCC(O)([SiH3])C=S -> CCC1(C=S)O[SiH2]1.[H][H] | 265 ± 2 | +95 ± 2
CCC(O)([SiH3])C=S -> CCC([SiH3])=C=S.O | 315 ± 2 | +34 ± 2
N#Cc1cccnc1ON=O -> N#Cc1cccn(N=O)c1=O | 46 ± 3 | -5 ± 3
C#N.OC1=CCC1 -> N=CC1CCC1=O | 86 ± 2 | -103 ± 2
C#N.OC1=CCC1 -> N=CC1CC=C1O | 143 ± 2 | -48 ± 2
C#N.OC1=CCC1 -> N=CC1(O)C=CC1 | 173 ± 2 | -36 ± 2
C#N.OC1=CCC1 -> C=NC1(O)C=CC1 | 190 ± 2 | -4 ± 2
C#N.OC1=CCC1 -> C=NC1CC=C1O | 192 ± 2 | -8 ± 2
C=CC1=NC(N(N)CBr)=C=N1 -> C=CC1=NC2=C([N-]1)N(CBr)[NH2+]2 | 85 ± 9 | +56 ± 9
C=CC1=NC(N(N)CBr)=C=N1 -> C=C=C1N=CC(N(N)CBr)=N1 | 369 ± 9 | -170 ± 9